Computed activation energies (electronic energies, gas phase; relative to separate molecules; ±0.8 kcal/mol)

reaction, barrier (kcal/mol)
CC(=O)NCC(=O)SCCN -> C/C(O)=N\CC(=O)SCCN | 47.7
CC(=O)NCC(=O)SCCN -> C=CSC(=O)CNC(C)=O.N | 62.8
CC(=O)NCC(=O)SCCN -> CC1=NCC(=O)O1.NCCS | 63.4
CC(=O)NCC(=O)SCCN -> C=C1NCC(O)(SCCN)O1 | 65.7
CC(=O)NCC(=O)SCCN -> CC(=O)NC=C=O.NCCS | 66.8
CC(=O)NCC(=O)SCCN -> C=C(O)NCC(=O)SCCN | 68.1
CC(=O)NCC(=O)SCCN -> C.NCCSC(=O)CN=C=O | 89.2
CC(=O)NCC(=O)SCCN -> C=N.CSC(=O)CNC(C)=O | 108.5
CCN(S)N1CC1 -> CCN([S-])[NH+]1CC1 | 35.5
CCN(S)N1CC1 -> CC[NH+](S)N1[CH-]C1 | 68.4
CCN(S)N1CC1 -> C=C.SNN1CC1 | 77.5
COO.Nc1ccc[nH]1 -> CO.[O-][NH2+]c1ccc[nH]1 | 39.9
COO.Nc1ccc[nH]1 -> COOC1C=C(N)NC1 | 40.2
C#[N+][O-].CC(=O)Oc1ccc[nH]1 -> CC(=O)OC1=C[C@@H]2C=NO[C@@H]2N1 | 18.3
C#[N+][O-].CC(=O)Oc1ccc[nH]1 -> CC(=O)Oc1ccc(/C=N\O)[nH]1 | 18.6
C#[N+][O-].CC(=O)Oc1ccc[nH]1 -> CC(=O)Oc1cccn1/C=N\O | 26.3
C#[N+][O-].CC(=O)Oc1ccc[nH]1 -> CC(=O)OC1=CC(C=N)C=NO1 | 93.5
CC(=O)Nc1ccc[nH]1.F -> CC(O)(F)Nc1ccc[nH]1 | 28.6
CC(=O)Nc1ccc[nH]1.F -> CC(=O)F.Nc1ccc[nH]1 | 34.3
CC(=O)Nc1ccc[nH]1.F -> C/C(O)=N/C1C=CC=N1.F | 45.1
C=CC=C.COCc1ccc[nH]1 -> C=C[C@@H](C)[C@H]1C=CN/C1=C\OC | 42.0
C=CC=C.COCc1ccc[nH]1 -> C=C=CCC1CC=C(COC)N1 | 56.9
C=CC=C.COCc1ccc[nH]1 -> C/C=C/Cc1ccc(COC)[nH]1 | 68.6